Computed reactant, transition state and product (electronic energies, gas phase; ±0.7 kcal/mol)

C/C=N/[C@@](C)(F)[C@@H](C)O → CC/N=C(/C)F.CC=O (loss of acetaldehyde)

Start (Å)
C 1.849 -0.115 2.757
C 1.433 -0.290 1.337
N 0.482 0.392 0.844
C 0.107 0.192 -0.529
C 0.378 1.464 -1.304
F 0.853 -0.826 -1.132
C -1.372 -0.222 -0.550
C -1.842 -0.681 -1.911
O -1.611 -1.288 0.348
H 1.706 -1.047 3.307
H 2.911 0.125 2.811
H 1.273 0.677 3.229
H 1.973 -1.023 0.737
H -0.190 2.287 -0.879
H 1.438 1.699 -1.239
H 0.108 1.334 -2.349
H -1.936 0.664 -0.237
H -1.258 -1.537 -2.239
H -1.755 0.114 -2.648
H -2.887 -0.974 -1.843
H -1.309 -1.004 1.215

Saddle point (Å), 53 kcal/mol above the start
C 1.266 -0.402 2.814
C 1.017 -0.556 1.338
N 0.764 0.575 0.638
C 0.551 0.505 -0.642
C 0.449 1.733 -1.483
F 1.087 -0.548 -1.349
C -1.400 -0.245 -0.383
C -1.660 -0.754 -1.774
O -1.309 -1.121 0.550
H 1.095 -1.344 3.332
H 2.296 -0.097 3.005
H 0.604 0.354 3.230
H 1.568 -1.351 0.833
H -0.057 2.511 -0.920
H 1.451 2.077 -1.739
H -0.085 1.535 -2.408
H -1.820 0.729 -0.120
H -1.010 -1.595 -1.996
H -1.538 0.019 -2.531
H -2.695 -1.097 -1.810
H -0.227 -0.986 1.142

Product (Å), 10 kcal/mol from the start
C 1.381 -0.561 2.041
C 1.058 -1.084 0.653
N 0.634 0.024 -0.201
C 1.408 0.464 -1.080
C 1.141 1.589 -2.011
F 2.646 -0.059 -1.298
C -2.222 -0.047 0.809
C -2.763 -0.316 -0.559
O -2.003 -0.903 1.633
H 1.635 -1.386 2.704
H 2.229 0.122 2.003
H 0.524 -0.037 2.459
H 1.913 -1.613 0.234
H 0.164 2.012 -1.810
H 1.906 2.354 -1.887
H 1.190 1.234 -3.039
H -2.030 1.013 1.046
H -2.951 -1.377 -0.692
H -2.038 0.036 -1.294
H -3.686 0.249 -0.702
H 0.219 -1.774 0.712

Changing bonds at start, saddle and product (Å; atoms numbered as listed): C4-C7 1.54, 2.11, 4.12; O9-H21 0.96, 1.24, 2.56; C2-H21 2.84, 1.33, 1.09


C[C@](F)(NS)[C@@]1(N)C[Si@@H]1S → C/C(NS)=C(\N)C[SiH](F)S

Start (Å)
C -0.166 -1.970 -0.986
C 0.468 -0.618 -0.750
F 0.245 0.153 -1.921
N 1.872 -0.803 -0.560
S 2.901 0.512 -0.303
C -0.183 0.140 0.393
N 0.071 -0.515 1.654
C -0.134 1.704 0.338
Si -1.815 0.990 0.125
S -3.136 0.902 1.784
H 0.365 -2.506 -1.773
H -1.199 -1.831 -1.295
H -0.135 -2.542 -0.064
H 2.260 -1.478 -1.202
H 2.739 1.198 -1.451
H 1.000 -0.281 1.987
H -0.596 -0.230 2.359
H 0.154 2.166 1.276
H 0.334 2.144 -0.532
H -2.457 0.980 -1.191
H -3.170 2.228 1.971

Saddle point (Å), 19 kcal/mol above the start
C -0.127 -2.047 -0.743
C 0.506 -0.706 -0.532
F -0.477 0.246 -1.698
N 1.783 -0.657 -0.957
S 3.009 0.373 -0.413
C -0.030 0.133 0.570
N 0.098 -0.497 1.854
C 0.119 1.690 0.395
Si -1.485 1.051 -0.210
S -2.882 1.003 1.462
H 0.167 -2.472 -1.701
H -1.207 -1.967 -0.699
H 0.213 -2.695 0.064
H 2.057 -1.332 -1.651
H 2.849 1.369 -1.300
H 0.826 -0.067 2.408
H -0.764 -0.458 2.381
H 0.126 2.191 1.355
H 0.885 2.056 -0.276
H -2.402 1.436 -1.294
H -3.847 1.692 0.843

Product (Å), -61 kcal/mol from the start
C 1.336 -2.039 0.549
C 0.941 -0.654 0.133
F -1.293 0.460 -2.250
N 1.581 -0.085 -1.014
S 3.283 -0.022 -1.015
C -0.040 0.062 0.711
N -0.892 -0.453 1.698
C -0.451 1.421 0.229
Si -1.830 1.305 -1.011
S -3.507 0.354 -0.139
H 0.883 -2.794 -0.098
H 1.052 -2.267 1.577
H 2.418 -2.150 0.486
H 1.234 -0.438 -1.893
H 3.414 1.302 -0.840
H -0.591 -1.320 2.111
H -1.148 0.219 2.404
H -0.772 2.043 1.069
H 0.387 1.910 -0.265
H -2.233 2.613 -1.547
H -4.355 0.873 -1.037

Changing bonds at start, saddle and product (Å; atoms numbered as listed): C2-F3 1.42, 1.80, 3.45; C6-Si9 1.86, 1.89, 2.78; F3-Si9 3.02, 1.97, 1.59